Isomers by computed energy, kJ/mol (gas phase, no zero-point energy; best shapes found; machine-learned potential, ±2 kJ/mol)

isomer,energy
CC(=S)C(F)CCS,0
C[C@@H](F)[C@](C)(S)C=S,10
C[C@H](S)[C@H](F)CC=S,13
C[C@]1(S)[C@H](F)C[C@H]1S,19

isomer,energy
C[C@H]1OCOC(C)(C)[C@@H]1O,0
C/C=C(\O)C(C)(C)OCO,44
CCOCOC(C)(C)C=O,67

isomer,energy
NSN1CCC(=O)C1,0
OC12CCN(C1)SN2,41
NSN1CC=C(O)C1,52
NSN1C=C(O)CC1,53
C=C(O)C/C=N/SN,71

isomer,energy
C/N=C/CC(C)S,0
CN/C=C/C(C)S,12
CNC[C@H]1S[C@@H]1C,15
C[CH-][SH+]/C=C/NC,271